Calculated barriers (gas phase, no zero-point energy; relative to separate molecules; closed-shell steps only; machine-learned potential)

CS.C[Si](C)(Cl)CS(C)(=O)=O

| product | barrier (eV) | kind |
|---|---|---|
| CS[O-].C[S+](O)C[Si](C)(C)Cl | 3.51 ± 0.09 |  |

* * *

C[C@@]12NO[C@]1(F)C2=N

| product | barrier (eV) | kind |
|---|---|---|
| Cc1[nH+]oc(F)c1[NH-] | 0.02 ± 0.02 | ring opening |

* * *

O=C1CCP(O)C1O

| product | barrier (eV) | kind |
|---|---|---|
| O=PCC/C(O)=C\O | 1.30 ± 0.03 |  |
| O=C(CO)C/C=P/O | 2.87 ± 0.02 |  |
| O/C=C(\O)C/C=P/O | 3.13 ± 0.02 |  |
| OC1=CCP(O)C1O | 3.19 ± 0.02 | [1,3] hydrogen shift |
| CCC(=O)/C(O)=P/O | 3.29 ± 0.03 |  |

* * *

BC[Si@@H](N)[C@@H](C)N

| product | barrier (eV) | kind |
|---|---|---|
| CB[Si@@H](N)[C@@H](C)N | 1.95 ± 0.02 |  |
| C[Si@@H]1[NH2+][BH2-]C[C@@H]1N | 2.46 ± 0.02 |  |
| BC[SiH](N)C=C.N | 3.09 ± 0.02 | loss of ammonia |
| BC[Si-]=[NH2+].CC=N.[H][H] | 3.43 ± 0.02 |  |
| BC[SiH](N)C=N.C | 3.50 ± 0.09 | loss of methane |

* * *

Br.CC[Si](C)(C)Cl

| product | barrier (eV) | kind |
|---|---|---|
| CC[Si](C)(C)Br.Cl | 1.63 ± 0.02 |  |
| CC.C[Si](C)(Cl)Br | 1.73 ± 0.02 |  |
| C.CC[Si](C)(Cl)Br | 1.82 ± 0.02 |  |
| CBr.C[Si](C)(C)Cl | 3.58 ± 0.09 |  |

* * *

COC(C)(N)/C=N/O

| product | barrier (eV) | kind |
|---|---|---|
| CC(=N)/C=N/O.CO | 2.16 ± 0.03 | loss of methanol |
| C/C(N)=C/NO.C=O | 2.21 ± 0.03 | loss of formaldehyde |
| C=C(N)/C=N/O.CO | 2.54 ± 0.02 | loss of methanol |
| C/C(N)=C\N=O.CO | 2.62 ± 0.03 | loss of methanol |
| COC(C)(N)C#N.O | 2.63 ± 0.02 | loss of water |

* * *

COC(O)/C(C)=C\O

| product | barrier (eV) | kind |
|---|---|---|
| CO/C=C(\C)C=O.O | 1.30 ± 0.01 | loss of water |
| C/C(C=O)=C/O.CO | 2.10 ± 0.01 | loss of methanol |
| COC(=O)/C(C)=C\O.[H][H] | 3.40 ± 0.01 | loss of hydrogen |

* * *

C[Si](C)(Cl)CC=O.N

| product | barrier (eV) | kind |
|---|---|---|
| C[Si](C)(Cl)CC(N)O | 1.39 ± 0.02 | addition |
| C=CO.[CH2-][Si](C)([NH3+])Cl | 2.52 ± 0.02 |  |
| C[Si](C)(C)Cl.NC=O | 2.83 ± 0.02 |  |

* * *

C[Si](C)(Cl)CCF.O

| product | barrier (eV) | kind |
|---|---|---|
| C[Si](C)(O)CCF.Cl | 1.08 ± 0.02 |  |
| C.C[Si](O)(Cl)CCF | 1.96 ± 0.02 |  |

* * *

C[Si](C)(Cl)CB(O)O.P

| product | barrier (eV) | kind |
|---|---|---|
| C[Si](C)(CB(O)O)[PH3]Cl | 1.72 ± 0.03 |  |
| C[Si](C)(Cl)CB(O)OP.[H][H] | 3.27 ± 0.03 |  |

* * *

C[C@@H]1C=NCC[C@H]1C=O

| product | barrier (eV) | kind |
|---|---|---|
| C[C@H]1[C@H]2CC=N[C@@H]1OC2 | 2.45 ± 0.03 |  |
| CC1C=NCC/C1=C/O | 3.25 ± 0.03 | [1,3] hydrogen shift |
| [C-]#[N+]CCC(C=O)CC | 3.83 ± 0.03 |  |

* * *

C=[N+](C)[O-].C[Si](C)(Cl)CS

| product | barrier (eV) | kind |
|---|---|---|
| CN(O)CC(S)[Si](C)(C)Cl | 1.64 ± 0.03 | addition |
| CN(CO)SC[Si](C)(C)Cl | 1.84 ± 0.03 |  |
| C=NC.C[Si](C)(Cl)CSO | 1.97 ± 0.03 |  |
| C=NC.C[Si](C)(Cl)C[SH]=O | 2.00 ± 0.03 | substitution at oxygen |